Computed reactions, easiest found (electronic energies, gas phase; reactants and products apart; closed-shell steps only; machine-learned potential)

From C=CC(=C)OC.Nc1ccc(CCl)cc1
1. C=C[C@]1(OC)C[C@@]2(CCl)C=C[C@]1(N)C=C2; Ea = 35 ± 1 kcal/mol, ΔE 12 ± 1 kcal/mol

From C=C(Cl)CC(C)S
1. C=C(C)Cl.CC=S; Ea = 40 ± 1 kcal/mol, ΔE 22 ± 1 kcal/mol
2. C=C(C)Cl.C=CS; Ea = 60 ± 1 kcal/mol, ΔE 25 ± 1 kcal/mol
3. C=C=CC(C)S.Cl; Ea = 72 ± 1 kcal/mol, ΔE 31 ± 1 kcal/mol
4. C#CCC(C)S.Cl; Ea = 73 ± 1 kcal/mol, ΔE 31 ± 1 kcal/mol
5. C=CCC(=C)Cl.S; Ea = 74 ± 1 kcal/mol, ΔE 23 ± 1 kcal/mol
6. C=C(Cl)C(C)CS; Ea = 93 ± 1 kcal/mol, ΔE 1 ± 1 kcal/mol

From C1O/C1=C1\CO1.N/C(S)=N\O
1. C=C(O)C1(N(O)C(N)=S)CO1; Ea = 19 ± 2 kcal/mol, ΔE -70 ± 1 kcal/mol
2. N/C(S)=N\O[C@]1([C@H]2CO2)CO1; Ea = 45 ± 1 kcal/mol, ΔE -45 ± 1 kcal/mol

From C[C@@H](Br)[C@H](CCO)[C@H](C)O
1. Br.C/C=C(/CCO)C(C)O; Ea = 53 ± 1 kcal/mol, ΔE 20 ± 1 kcal/mol
2. C/C=C(/CCO)C(C)Br.O; Ea = 68 ± 1 kcal/mol, ΔE 12 ± 1 kcal/mol
3. C=C[C@@H]([C@@H](C)Br)[C@H](C)O.O; Ea = 69 ± 1 kcal/mol, ΔE 11 ± 1 kcal/mol
4. CC(Br)CCCO.CC=O; Ea = 88 ± 1 kcal/mol, ΔE 12 ± 1 kcal/mol

From C=C(O)/C(=C\Cl)PCS
1. C=C(O)C(=P)CCl.C=S; Ea = 39 ± 1 kcal/mol, ΔE 29 ± 1 kcal/mol
2. C=C(O)/C(=C\Cl)[PH2]1CS1; Ea = 40 ± 1 kcal/mol, ΔE 30 ± 1 kcal/mol
3. C/C(O)=C1/PCSC1Cl; Ea = 41 ± 1 kcal/mol, ΔE -25 ± 1 kcal/mol
4. C/C(O)=C1/C(Cl)P1CS; Ea = 45 ± 1 kcal/mol, ΔE 0 ± 1 kcal/mol
5. CC1(O)SCP/C1=C/Cl; Ea = 47 ± 2 kcal/mol, ΔE -16 ± 1 kcal/mol
6. CC(=O)/C(=C\Cl)PCS; Ea = 57 ± 1 kcal/mol, ΔE -10 ± 1 kcal/mol

From CC/C=C/C(C)(C)C
1. C=C(C)C.C=CCC; Ea = 113 ± 1 kcal/mol, ΔE 24 ± 1 kcal/mol

From BCCC.C#CN1COC1
1. CCCB/C=C/N1COC1; Ea = -2 ± 1 kcal/mol, ΔE -63 ± 1 kcal/mol
2. C=O.C=[N+]=C=C[BH2-]CCC; Ea = 41 ± 1 kcal/mol, ΔE -3 ± 1 kcal/mol

From C1C[C@H]2NC[C@@H]1O2
1. OC1CCC=NC1; Ea = 59 ± 1 kcal/mol, ΔE 1 ± 1 kcal/mol
2. NCC1CC=CO1; Ea = 72 ± 1 kcal/mol, ΔE 9 ± 1 kcal/mol
3. OC1CC=CCN1; Ea = 79 ± 1 kcal/mol, ΔE 1 ± 1 kcal/mol
4. OC1CCC=CN1; Ea = 80 ± 1 kcal/mol, ΔE -4 ± 1 kcal/mol
5. OC1CC=CNC1; Ea = 84 ± 1 kcal/mol, ΔE 0 ± 1 kcal/mol
6. C=NC1CCCO1; Ea = 120 ± 2 kcal/mol, ΔE 10 ± 1 kcal/mol

From C=C(C)CC(=C)C(C)NC
1. CN/C(C)=C1/CCC(C)C1; Ea = 63 ± 2 kcal/mol, ΔE -20 ± 1 kcal/mol
2. C#CC.C=C(C)C(C)NC; Ea = 71 ± 1 kcal/mol, ΔE 35 ± 1 kcal/mol
3. C.C=C(C)CC(=C)/C=N\C; Ea = 107 ± 1 kcal/mol, ΔE 16 ± 1 kcal/mol

From CCPCC(=C=S)SC
1. C=S.CCPCC#CS; Ea = 51 ± 1 kcal/mol, ΔE 42 ± 1 kcal/mol
2. CCPCC(=S)C(C)=S; Ea = 71 ± 2 kcal/mol, ΔE -9 ± 1 kcal/mol
3. C.C=PCC(=C=S)SC; Ea = 92 ± 2 kcal/mol, ΔE 22 ± 1 kcal/mol

From C[C@H](Cl)[C@H]1CCCB1N=O
1. C/C=C\CCCB(Cl)N=O; Ea = 21 ± 2 kcal/mol, ΔE -1 ± 2 kcal/mol
2. CC(Cl)/C=C/CCBN=O; Ea = 50 ± 2 kcal/mol, ΔE 21 ± 2 kcal/mol
3. C/C=C1/CCCB1N=O.Cl; Ea = 53 ± 2 kcal/mol, ΔE 18 ± 2 kcal/mol
4. C=CC[C@@H](BN=O)[C@H](C)Cl; Ea = 55 ± 2 kcal/mol, ΔE 23 ± 2 kcal/mol

From CC(=O)CCl.F
1. CC(O)(F)CCl; Ea = 33 ± 1 kcal/mol, ΔE -12 ± 1 kcal/mol
2. CC(=O)F.CCl; Ea = 63 ± 1 kcal/mol, ΔE -6 ± 1 kcal/mol